Easiest reactions found, calculated (gas phase, electronic energies; relative to separate molecules; closed-shell steps only; ±0.8 kcal/mol)

Reactant: C=CC(O)SC.ON/C=C/Br
Product: CS[C@@H](O)CC[C@H](Br)/C=N\O
Barrier: 29 kcal/mol
Reaction energy: -41 kcal/mol

Reactant: C=CC(O)SC.ON/C=C/Br
Product: CS[C@@H](O)[C@@H](C)[C@H](Br)/C=N\O
Barrier: 35 kcal/mol
Reaction energy: -40 kcal/mol

* * *

Reactant: C=C1CCCN1.COC(C)CS
Product: CC(CS)OCC[C-]1CCC[NH2+]1
Barrier: 80 kcal/mol
Reaction energy: +34 kcal/mol